Addition: 10 computed examples (electronic energies, gas phase; relative to separate molecules; closed-shell steps only; from a machine-learned potential)

(reaction energy, barrier; kcal/mol)
- C#[N+][O-].NCO → NCO/C=N\O: -28.0 ± 0.4, 24.8 ± 0.4
- CO/C(Br)=C\N.N#COC1CO1 → CO[C@](Br)(C=N)C(=N)O[C@@H]1CO1: -30.0 ± 0.8, 26.0 ± 0.8
- C=CN(C)C.NC(=O)CO → CC(O/C(N)=C\O)N(C)C: 7.9 ± 0.7, 36.6 ± 0.7
- C1=CCC=C1.OCc1cccs1 → OCC1=CC(C2C=CC=C2)CS1: -4.2 ± 0.8, 36.6 ± 0.8
- C#CCCO.O=CO → O=CO/C=C/CCO: -25.0 ± 0.3, 36.8 ± 0.3
- C/C=C(/N)F.C1=CONC1 → C[C@H](C(=N)F)[C@@H]1CNOC1: -30.8 ± 0.7, 37.0 ± 0.7
- C=CC=C.CO → C/C=C\COC: -12.7 ± 0.2, 50.5 ± 0.2
- C=C(C)CO.O=CO → C=C(CO)COCO: 12.8 ± 0.3, 57.9 ± 0.3
- C=CC(=C)C.OCCF → C/C=C(/C)CC(F)CO: -24.2 ± 0.6, 58.2 ± 2.1
- C=C(C)CO.Oc1ccccc1 → C=C(C)COC1C=CC(O)=CC1: 19.3 ± 0.5, 72.3 ± 0.5